Computed reactions and their energies (electronic energies, gas phase; reactants and products apart; closed-shell steps only)

O=C(O)c1ccc(CCl)o1
* C=C1C=CC(Cl)(C(=O)O)O1, ΔE 16.3 ± 0.7 kcal/mol
* ClCc1ccco1.O=C=O, ΔE -3.9 ± 0.7 kcal/mol
* O=C(O)/C(O)=C/C=C=CCl, ΔE 33.9 ± 0.7 kcal/mol
* O=C(O)C=C=CC(=O)CCl, ΔE 28.4 ± 0.7 kcal/mol


O=C(CS)OCC1CCC1
* O=C1CS1.OCC1CCC1, ΔE 38.7 ± 0.7 kcal/mol
* C=C1CCC1.O=C(O)CS, ΔE 16.7 ± 0.7 kcal/mol
* OC(C=S)OCC1CCC1, ΔE 27.6 ± 0.7 kcal/mol
* O=C=CS.OCC1CCC1, ΔE 40.1 ± 0.7 kcal/mol
* O=C(CS)[C@H]1CC[C@H]1CO, ΔE 8.3 ± 0.7 kcal/mol
* C=O.O=C(CS)C1CCC1, ΔE 29.9 ± 0.7 kcal/mol


C=CCC(=O)OCS(C)=O
* C=C/C=C(\O)OCS(C)=O, ΔE 16.4 ± 0.7 kcal/mol
* C=C/C=C(/O)OCS(C)=O, ΔE 16.7 ± 0.7 kcal/mol
* C=CCC1(O)OC[S+]([CH2-])O1, ΔE 27.6 ± 0.7 kcal/mol
* C=CCC(=O)O[CH-][S+](C)O, ΔE 27.3 ± 0.7 kcal/mol
* C=CCC(=O)OC[S+]([CH2-])O, ΔE 29.6 ± 0.7 kcal/mol
* C=CCC1(O)O[CH-][S+](C)O1, ΔE 54.8 ± 0.7 kcal/mol
* C=CC=C=O.CS(=O)CO, ΔE 31.1 ± 0.7 kcal/mol


BrC1C=C2CCN=C21
* Br/C=C/C1=C=NCC1, ΔE 33.6 ± 2.1 kcal/mol
* Br.C1=CC2=NCC=C12, ΔE 22.4 ± 0.6 kcal/mol
* BrC1CC2=C1N=CC2, ΔE -3.0 ± 0.6 kcal/mol
* BrC1=CC2=C1NCC2, ΔE 35.6 ± 0.6 kcal/mol
* Br[C@H]1[C@H]2[C@@H]3CC=N[C@@]213, ΔE 5.5 ± 0.6 kcal/mol


O=C1CCSC1(F)Br
* O=C(Br)C1(F)CCS1, ΔE 5.3 ± 0.6 kcal/mol
* O=C(CCBr)C(F)=S, ΔE 9.5 ± 0.6 kcal/mol
* [O-]C1=CC[SH+]C1(F)Br, ΔE 61.4 ± 0.6 kcal/mol
* OC1=CCSC1(F)Br, ΔE 5.5 ± 0.6 kcal/mol
* F/C(Br)=C1/CCSO1, ΔE 32.4 ± 0.6 kcal/mol
* C=CC(=O)C(F)(S)Br, ΔE 18.4 ± 0.6 kcal/mol


CC(=O)OCCCO.NN
* CC(O)(NN)OCCCO, ΔE 0.9 ± 0.7 kcal/mol


O=C(CC1CO1)OCOC(F)(F)F
* C=O.O=C(CC1CO1)OC(F)(F)F, ΔE 20.9 ± 0.9 kcal/mol
* O=C(/C=C\CO)OCOC(F)(F)F, ΔE -10.6 ± 0.9 kcal/mol
* C=C(OCC=O)OCOC(F)(F)F, ΔE 17.1 ± 0.9 kcal/mol
* CC(=O)CC(=O)OCOC(F)(F)F, ΔE -26.7 ± 0.9 kcal/mol
* O=CCCC(=O)OCOC(F)(F)F, ΔE -23.5 ± 0.9 kcal/mol
* O=C(CC1CO1)OCF.O=C(F)F, ΔE 9.3 ± 0.9 kcal/mol
* O/C(=C/C1CO1)OCOC(F)(F)F, ΔE 26.4 ± 0.9 kcal/mol


C=CCOC(=O)COO
* C=CCOC1(O)COO1, ΔE 23.3 ± 0.4 kcal/mol
* C=C=C.O=C(O)COO, ΔE 25.1 ± 0.4 kcal/mol


Nc1ccc(COC(=O)CBr)cc1
* N=C1C=CC(COC(=O)CBr)=CC1, ΔE 27.4 ± 0.9 kcal/mol


C#[N+][O-].COC(=O)CCC(C)=O
* CC(=O)CCC(=O)OC/C=N\O, ΔE -33.7 ± 0.8 kcal/mol


C=C[C@](O)(Cl)[C@@H](N)NP
* C=CC(=O)C(N)NP.Cl, ΔE 12.1 ± 0.6 kcal/mol
* C/C=C(\O)Cl.N=CNP, ΔE 14.2 ± 0.6 kcal/mol
* C=C=C(O)C(N)NP.Cl, ΔE 36.0 ± 0.6 kcal/mol
* C/C=C(\O)Cl.N/C=N/P, ΔE 15.0 ± 0.6 kcal/mol
* C=CC(O)(Cl)C=N.NP, ΔE 20.4 ± 0.6 kcal/mol


CC1=CSCCC1
* C=C.C=C(C)C=S, ΔE 42.2 ± 0.5 kcal/mol
* C=CCC(C)C=S, ΔE 23.3 ± 0.5 kcal/mol
* C[C@]12CCC[C@H]1S2, ΔE -1.8 ± 0.5 kcal/mol
* C=CSCC(=C)C, ΔE 23.2 ± 0.5 kcal/mol